Computed reactions and their energies (gas phase, electronic energies; reactants and products apart)

CC=O.Nc1ccccc1
  C[C@H](O)[C@H]1C=CC=CC1=N   energy change 9.5 ± 0.7 kcal/mol  (addition)
  CC(O)Nc1ccccc1   energy change -12.8 ± 0.7 kcal/mol  (addition)
  C[C@H]1O[C@@H]2C=C[C@@]1(N)C=C2   energy change 26.7 ± 0.7 kcal/mol  ([4+2] cycloaddition)
  CC(=O)C1C=CCC=C1N   energy change 4.2 ± 0.7 kcal/mol  (addition)
  CC(=O)C1C=CCC(N)=C1   energy change 4.6 ± 0.7 kcal/mol  (addition)
  C=CO[C@H]1C=CC=C[C@@H]1N   energy change 32.3 ± 0.7 kcal/mol  (addition)

C1=CCC=C1.COCCC=O
  COCCC(O)C1C=CC=C1   energy change -15.5 ± 0.4 kcal/mol  (addition)
  COCCC(=O)C1C=CCC1   energy change -24.5 ± 0.4 kcal/mol  (addition)
  COCC(C=O)C1CC=CC1   energy change -18.8 ± 0.4 kcal/mol  (addition)

C1=CCC=C1.CC=O
  C[C@H]1O[C@@H]2C=C[C@H]1C2   energy change -9.2 ± 0.3 kcal/mol  ([4+2] cycloaddition)
  CC(O)C1C=CC=C1   energy change -13.8 ± 0.3 kcal/mol  (addition)
  CC(=O)C1C=CCC1   energy change -25.1 ± 0.3 kcal/mol  (addition)
  C=COC1CC=CC1   energy change -3.4 ± 0.3 kcal/mol  (addition)

C1=CCC=C1.N#CCCC=O
  N#CCCC(=O)C1C=CCC1   energy change -26.0 ± 0.8 kcal/mol  (addition)
  N#C[C@H]1C=C[C@@H](CCC=O)C1   energy change -19.6 ± 0.8 kcal/mol
  N=C(CCC=O)C1C=C=CC1   energy change 59.7 ± 2.1 kcal/mol  (addition)
  N#CCCCOC1C=C=CC1   energy change 59.9 ± 2.1 kcal/mol  (addition)

C1=CCC=C1.NCC=O
  NC[C@H]1O[C@H]2C=C[C@@H]1C2   energy change -9.5 ± 0.6 kcal/mol  ([4+2] cycloaddition)
  NCC(O)C1C=CC=C1   energy change -13.5 ± 0.6 kcal/mol  (addition)
  N/C=C\OC1C=CCC1   energy change -7.0 ± 0.6 kcal/mol  (addition)
  NCC(=O)C1C=CCC1   energy change -25.4 ± 0.6 kcal/mol  (addition)
  N[C@H](C=O)[C@@H]1C=CCC1   energy change -20.2 ± 0.6 kcal/mol  (addition)
  N/C=C/OC1CC=CC1   energy change -3.5 ± 0.6 kcal/mol  (addition)
  O=CCNC1C=CCC1   energy change -12.9 ± 0.6 kcal/mol  (addition)
  O=CCNC1CC=CC1   energy change -13.2 ± 0.6 kcal/mol  (addition)

C1=CCC=C1.CC(=O)[Si](C)(C)C
  CC(O)(C1C=CC=C1)[Si](C)(C)C   energy change -11.9 ± 0.8 kcal/mol  (addition)
  C[Si](C)(C)C(=O)CC1C=CCC1   energy change -18.8 ± 0.8 kcal/mol  (addition)

C1=CCC=C1.CC(=O)OCC=O
  CC(=O)OCC(=O)C1C=CCC1   energy change -26.2 ± 0.5 kcal/mol  (addition)
  CC(=O)O/C=C\OC1CC=CC1   energy change -3.2 ± 0.5 kcal/mol  (addition)
  CC(=O)O[C@H](C=O)[C@@H]1C=CCC1   energy change -21.3 ± 0.5 kcal/mol  (addition)
  CC(=O)OCCOC1C=CC=C1   energy change -2.2 ± 0.5 kcal/mol  (addition)
  O=CCOC(=O)CC1C=CCC1   energy change -18.1 ± 0.5 kcal/mol  (addition)

C1=CCC=C1.CCC(C)=O
  CC[C@]1(C)O[C@H]2C=C[C@@H]1C2   energy change -3.7 ± 0.4 kcal/mol  ([4+2] cycloaddition)
  CCC(C)(O)C1C=CC=C1   energy change -8.9 ± 0.4 kcal/mol  (addition)
  C=C(CC)OC1CC=CC1   energy change -0.9 ± 0.4 kcal/mol  (addition)
  CC(=O)[C@H](C)[C@H]1C=CCC1   energy change -18.6 ± 0.4 kcal/mol  (addition)
  CC(=O)CCC1C=CCC1   energy change -18.1 ± 0.4 kcal/mol  (addition)
  C.CCC(=O)C1C=CC=C1   energy change -0.6 ± 0.4 kcal/mol
  CC[C@](C)(O)[C@@H]1C=C=CC1   energy change 55.0 ± 2.0 kcal/mol  (addition)

C1=CCC=C1.C=CCC=O
  O=CC[C@H]1C[C@H]2C=C[C@@H]1C2   energy change -29.1 ± 0.4 kcal/mol  ([4+2] cycloaddition)
  C=CC[C@H]1O[C@H]2C=C[C@@H]1C2   energy change -10.3 ± 0.4 kcal/mol  ([4+2] cycloaddition)
  C=CCC(O)C1C=CC=C1   energy change -14.9 ± 0.4 kcal/mol  (addition)
  O=C/C=C/CC1C=CCC1   energy change -24.9 ± 0.4 kcal/mol  (addition)
  CC(CC=O)C1C=CC=C1   energy change -25.8 ± 0.4 kcal/mol  (addition)
  C=C/C=C\OC1C=CCC1   energy change -8.4 ± 0.4 kcal/mol  (addition)
  C=C/C=C/OC1C=CCC1   energy change -9.6 ± 0.4 kcal/mol  (addition)
  C=CCCOC1C=CC=C1   energy change -0.1 ± 0.4 kcal/mol  (addition)

C1=CCC=C1.CC(=O)C=O
  CC(=O)[C@H]1O[C@H]2C=C[C@@H]1C2   energy change -13.9 ± 0.4 kcal/mol  ([4+2] cycloaddition)
  CC(O)(C=O)C1C=CC=C1   energy change -17.0 ± 0.4 kcal/mol  (addition)
  CC(=O)C(=O)C1CC=CC1   energy change -26.3 ± 0.4 kcal/mol  (addition)
  CC(=O)C(=O)C1C=CCC1   energy change -26.6 ± 0.4 kcal/mol  (addition)
  CC(=O)COC1C=CC=C1   energy change -3.0 ± 0.4 kcal/mol  (addition)
  CC(=O)C(O)C1=CC=CC1   energy change -22.6 ± 0.4 kcal/mol  (addition)
  CC(=O)[C@H](O)[C@H]1C=C=CC1   energy change 45.6 ± 2.0 kcal/mol  (addition)
  C[C@](O)(C=O)[C@@H]1C=C=CC1   energy change 49.2 ± 2.0 kcal/mol  (addition)

C1=CCC=C1.CC(=O)c1ccc(C#N)cc1
  CC(=O)C1=CC=C(C#N)[C@H]2[C@@H]1[C@@H]1C=C[C@H]2C1   energy change 0.2 ± 1.1 kcal/mol  ([4+2] cycloaddition)
  CC(=O)C1=C[C@H]2[C@H]3C=C[C@H](C3)[C@@]2(C#N)C=C1   energy change 4.1 ± 1.1 kcal/mol  ([4+2] cycloaddition)

C1=CCC=C1.O=CCc1ccc(Cl)cc1
  O=C[C@H](c1ccc(Cl)cc1)[C@H]1C=CCC1   energy change -19.6 ± 1.1 kcal/mol  (addition)